Easiest reactions found, calculated (gas phase, no zero-point energy; reactants and products apart; closed-shell steps only; from a machine-learned potential, ±0.5 kcal/mol)

product, reaction energy, barrier (kcal/mol)

CP(C)CN.NO
CP(C)C=N.NO.[H][H]	31	74  (loss of hydrogen)